Calculated barriers (gas phase, electronic energies; closed-shell steps only)

OC([CH:2](c1ccncc1)[NH:1][SH:4])=[O:3] → OC(=[CH:2]c1ccncc1)[OH:3].[NH:1]=[S:4] (fragmentation): broken N1–C2, S4–H5; formed O3–H5; barrier 54.5 ± 0.9 kcal/mol

O=[C:2]([CH:1](NS)c1ccnc[cH:4]1)[OH:3] → O=[C:2]=[O:3].SN/[CH:1]=C1\C=CN=C[CH2:4]1 (loss of carbon dioxide): broken C1–C2, O3–H5; formed C4–H5; barrier 59.1 ± 0.8 kcal/mol

O=[C:2]([CH:1](NS)c1ccncc1)[OH:3] → O=[C:2]=[O:3].SN[CH2:1]c1ccncc1 (loss of carbon dioxide): broken C1–C2, O3–H4; formed C1–H4; barrier 80.2 ± 0.8 kcal/mol

O=C(O)[CH:2]([NH:1]S)[c:3]1ccncc1 → O=C(O)/[CH:2]=[N:1]/S.c1c[cH:3]ccn1 (fragmentation): broken N1–H4, C2–C3; formed C3–H4; barrier 111.8 ± 0.8 kcal/mol


CN[C@H](C(=O)O)[C@H:1]1[CH2:2][O:3]1 → CNC(C(=O)O)[CH2:1][CH:2]=[O:3] (rearrangement): broken C1–O3, C2–H4; formed C1–H4; barrier 61.1 ± 2.1 kcal/mol

CN[C@H:1](C(=O)O)[C@H:2]1C[O:3]1 → CN/[C:1](C(=O)O)=[CH:2]/C[OH:3] (rearrangement): broken C1–H4, C2–O3; formed O3–H4; barrier 63.8 ± 0.6 kcal/mol

CN[C@@H:1]([C@H]1CO1)[C:2](=O)[OH:3] → CN[CH2:1]C1CO1.O=[C:2]=[O:3] (loss of carbon dioxide): broken C1–C2, O3–H4; formed C1–H4; barrier 69.3 ± 0.6 kcal/mol

CN[C@H:1](C(O)=[O:2])[C@H]1CO1 → CN[C:1](=C(O)[OH:2])C1CO1 ([1,3] hydrogen shift): broken C1–H3; formed O2–H3; barrier 74.8 ± 0.6 kcal/mol

C[NH:1][C@@H]([C@H]1CO1)[C:2](=O)[OH:3] → C[N:1]1[C@@H]([C@H]2CO2)[C:2]1=O.[OH2:3] (loss of water): broken N1–H4, C2–O3; formed N1–C2, O3–H4; barrier 75.0 ± 0.6 kcal/mol

CN[C@@H:1]([C@H]1CO1)[C:2](=O)[OH:3] → CN[C:1](C1CO1)=[C:2]=O.[OH2:3] (loss of water): broken C1–H4, C2–O3; formed O3–H4; barrier 86.4 ± 0.6 kcal/mol


COCC(N[CH2:1][CH2:2][OH:3])C(=O)O → COCC(N[CH:1]=[CH2:2])C(=O)O.[OH2:3] (loss of water): broken C1–H4, C2–O3; formed O3–H4; barrier 75.3 ± 0.8 kcal/mol

COC[CH:1](NCCO)[C:2](=O)[OH:3] → COC[CH2:1]NCCO.O=[C:2]=[O:3] (loss of carbon dioxide): broken C1–C2, O3–H4; formed C1–H4; barrier 81.9 ± 0.8 kcal/mol

CO[CH2:4][CH:1](NCCO)[C:2](O)=[O:3] → CO/[CH:4]=[CH:1]/NCCO.O[C:2][OH:3] (fragmentation): broken C1–C2, C4–H5; formed O3–H5; barrier 84.8 ± 0.8 kcal/mol

COC[CH:1](NCCO)[C:2](=O)[OH:3] → COC[C:1](NCCO)=[C:2]=O.[OH2:3] (loss of water): broken C1–H4, C2–O3; formed O3–H4; barrier 89.5 ± 0.8 kcal/mol


O=[C:3]([CH:2](C1CC1)[NH2:1])[OH:4] → C1CC1[CH:2]=[NH:1].[O+]#[C-:3].[OH2:4] (fragmentation): broken N1–H5, C2–C3, C3–O4; formed O4–H5; barrier 71.3 ± 0.6 kcal/mol

N[CH:1](C1CC1)[C:2](=O)[OH:3] → N[CH2:1]C1CC1.O=[C:2]=[O:3] (loss of carbon dioxide): broken C1–C2, O3–H4; formed C1–H4; barrier 77.5 ± 0.6 kcal/mol

N[CH:1](C(O)=[O:2])C1CC1 → N[C:1](=C(O)[OH:2])C1CC1 ([1,3] hydrogen shift): broken C1–H3; formed O2–H3; barrier 78.2 ± 0.6 kcal/mol

N[CH:1](C1CC1)[C:2](=O)[OH:3] → N[C:1](C1CC1)=[C:2]=O.[OH2:3] (loss of water): broken C1–H4, C2–O3; formed O3–H4; barrier 81.3 ± 0.6 kcal/mol


N#CC[NH:1][CH:2](C(=O)O)[CH2:3][NH2:4] → N#CC[NH2+:1]/[CH:2]=C(\[O-])O.[CH2:3]=[NH:4] (fragmentation): broken C2–C3, N4–H5; formed N1–H5; barrier 54.3 ± 0.7 kcal/mol

N#CCN[CH:1](C(O)=[O:2])[CH2:3][NH2:4] → N#CCN[CH:1]=C(O)[OH:2].[CH2:3]=[NH:4] (fragmentation): broken C1–C3, N4–H5; formed O2–H5; barrier 55.0 ± 0.7 kcal/mol

NCC(C(=O)O)[NH:1][CH2:2][C:3]#[N:4] → NCC(C(=O)O)[N:1]=[CH2:2].[C-:3]#[NH+:4] (fragmentation): broken N1–H5, C2–C3; formed N4–H5; barrier 60.1 ± 0.7 kcal/mol

N#CCN[CH:1](CN)[C:2](=O)[OH:3] → N#CCN[CH2:1]CN.O=[C:2]=[O:3] (loss of carbon dioxide): broken C1–C2, O3–H4; formed C1–H4; barrier 79.1 ± 0.7 kcal/mol

N#CC[NH:1][CH:2](C(=O)O)[CH2:3]N → N#CC[NH2:1].N/[CH:3]=[CH:2]/C(=O)O (fragmentation): broken N1–C2, C3–H4; formed N1–H4; barrier 80.4 ± 0.7 kcal/mol

N#CCN[CH:1](CN)C(O)=[O:2] → N#CCN[C:1](CN)=C(O)[OH:2] ([1,3] hydrogen shift): broken C1–H3; formed O2–H3; barrier 81.1 ± 0.7 kcal/mol


O=C(O)[CH:2]([NH:1]C(F)F)[Cl:3] → O=C(O)/[CH:2]=[N:1]\C(F)F.[ClH:3] (loss of hydrogen chloride): broken N1–H4, C2–Cl3; formed Cl3–H4; barrier 40.2 ± 0.7 kcal/mol

O=C(O)C(Cl)[NH:1][CH:2](F)[F:3] → O=C(O)C(Cl)/[N:1]=[CH:2]\F.[FH:3] (loss of hydrogen fluoride): broken N1–H4, C2–F3; formed F3–H4; barrier 55.1 ± 0.6 kcal/mol

O=C(O)C(Cl)[NH:1][CH:2](F)[F:3] → O=C(O)C(Cl)/[N:1]=[CH:2]/F.[FH:3] (loss of hydrogen fluoride): broken N1–H4, C2–F3; formed F3–H4; barrier 56.3 ± 0.6 kcal/mol

OC([CH:1](Cl)NC(F)F)=[O:2] → OC(=[C:1](Cl)NC(F)F)[OH:2] ([1,3] hydrogen shift): broken C1–H3; formed O2–H3; barrier 75.4 ± 0.6 kcal/mol

O=C(O)[CH:2](Cl)[NH:1][CH:3](F)[F:4] → F[CH:3]=[NH:1].O=C(O)[CH:2](Cl)[F:4] (fragmentation): broken N1–C2, C3–F4; formed C2–F4; barrier 99.5 ± 0.7 kcal/mol